Calculated reaction energies (electronic energies, gas phase; relative to separate molecules; from a machine-learned potential, ±0.7 kcal/mol)

CC(=O)O.COCCC#N

| product | reaction energy (kcal/mol) | kind |
|---|---|---|
| COCCC(=N)OC(C)=O | -0.3 | addition |
| C=C(O)OC(=N)CCOC | 17.9 | addition |